Calculated reactions, lowest barriers found (gas phase, electronic energies; products apart; ±0.5 kcal/mol)

Start: C=CC(O)CCO
1. C[C@H]1OCC[C@@H]1O; activation energy 55 kcal/mol   energy change -12 kcal/mol
2. C/C=C/O.C=CO; activation energy 59 kcal/mol   energy change 17 kcal/mol
3. OC/C=C/CCO; activation energy 65 kcal/mol   energy change 1 kcal/mol
4. OC1CCOCC1; activation energy 67 kcal/mol   energy change -14 kcal/mol
5. CCC(=O)CCO; activation energy 71 kcal/mol   energy change -20 kcal/mol
6. C=C/C=C/CO.O; activation energy 71 kcal/mol   energy change 9 kcal/mol
7. C=CC(O)C=C.O; activation energy 71 kcal/mol   energy change 13 kcal/mol
8. C=C=CCCO.O; activation energy 82 kcal/mol   energy change 23 kcal/mol
9. C=CC=O.CCO; activation energy 89 kcal/mol   energy change 11 kcal/mol
10. C=C.O=CCCO; activation energy 90 kcal/mol   energy change 14 kcal/mol
11. C=CC(C)O.C=O; activation energy 92 kcal/mol   energy change 18 kcal/mol
Start: C=C(C)/C=C/C(O)O
1. C=C(C)/C=C/C=O.O; activation energy 45 kcal/mol   energy change 6 kcal/mol
2. CC1=CC(C(O)O)C1; activation energy 46 kcal/mol   energy change 9 kcal/mol
3. C=C(C)C=C=CO.O; activation energy 81 kcal/mol   energy change 32 kcal/mol
4. C=CC(=C)C.O=CO; activation energy 81 kcal/mol   energy change 2 kcal/mol
Start: COC/C=C\C(O)C=O
1. C=CCC(O)C=O.C=O; activation energy 52 kcal/mol   energy change 8 kcal/mol
2. COC/C=C\C=O.[C-]#[O+].[H][H]; activation energy 67 kcal/mol   energy change 25 kcal/mol
3. C=CCOC.O=CC=O; activation energy 91 kcal/mol   energy change 22 kcal/mol